Isomers by computed energy, eV (gas phase, no zero-point energy; best shapes found)

isomer,energy
C=C1C=CCCNC1C=O,0.00
C=C[C@H]1[C@H]2C[C@@H]1NC=CO2,0.79 ± 0.03
C=C=CC1CCNC=CO1,1.25 ± 0.03
C=C=CC(C=C)OCC=N,1.88 ± 0.03

isomer,energy
CNC1=NC/C1=C/[SiH2]C(C)O,0.00
C=NC(/C=C\[SiH2]C(C)O)=N\C,0.10 ± 0.03
C=NC(=C=C[SiH2]C(C)O)NC,0.83 ± 0.03
C=N/C(=C/C=[SiH]\C(C)O)NC,1.10 ± 0.03
C/N=C1/C(=C\[SiH2]C(C)O)N1C,1.36 ± 0.03

isomer,energy
CC(=N)NC(C)=O,0.00
CC(=O)C1(C)NN1,2.18 ± 0.02
C=C(O)C1(C)NN1,2.53 ± 0.02
C[C@]1(O)N2N[C@@]21C,3.35 ± 0.02

isomer,energy
OC1B/C(=N/P)CCC1,0.00
BC1(O)CCC/C1=N\P,0.19 ± 0.03
[OH+]=C1[BH2-]/C(=N/P)CCC1,0.46 ± 0.03
[BH3-]C1CCC([N+]#[PH2])=C1O,0.59 ± 0.03

isomer,energy
NC(=S)CBr,0.00
N=C(S)CBr,0.53 ± 0.02
N/C(S)=C\Br,0.66 ± 0.02
C=C(N)SBr,0.68 ± 0.02

isomer,energy
C=C1N[C@H](C)[C@@H]1N(C)C,0.00
C#C[C@H]([C@@H](C)N)N(C)C,0.32 ± 0.03
C[C@H]1/C(=C\N)[C@H]1N(C)C,0.37 ± 0.03